Computed reactions, easiest found (gas phase, no zero-point energy; closed-shell steps only; from a machine-learned potential, ±0.6 kcal/mol)

Reactant: C[C@H]1NCNN(C)[C@@H]1C
Product: C=NN(C)[C@H](C)[C@@H](C)N
Reaction energy: 8.5 kcal/mol
Barrier: 58.8 kcal/mol

Reactant: C[C@H]1NCNN(C)[C@@H]1C
Product: C=N[C@H](C)[C@@H](C)N(C)N
Reaction energy: 15.9 kcal/mol
Barrier: 69.8 kcal/mol

Reactant: C[C@H]1NCNN(C)[C@@H]1C
Product: C=N[C@H](C)[C@@H](C)NCN
Reaction energy: -5.9 kcal/mol
Barrier: 82.0 kcal/mol

Reactant: C[C@H]1NCNN(C)[C@@H]1C
Product: C/C=N\CNN(C)CC
Reaction energy: 19.3 kcal/mol
Barrier: 119.4 kcal/mol